Isomers, calculated energies in eV (gas phase, no zero-point energy; best shapes found; ±0.02 eV)

| isomer | energy |
|---|---|
| O=C(Cl)C(=O)CCBr | 0.00 |
| O=C(Br)C(=O)CCCl | 0.03 |
| O=C1CCOC1(Cl)Br | 0.35 |
| C=CC(=O)C(O)(Cl)Br | 0.57 |
| OC1=CCOC1(Cl)Br | 0.66 |
| O=C(Cl)C1(Br)CCO1 | 0.81 |
| O=C(Br)C1(Cl)CCO1 | 0.83 |

---

| isomer | energy |
|---|---|
| CC(=P)C1=NCC1 | 0.00 |
| CC#CCCN=P | 0.55 |
| CC1=[PH]2N3CCC132 | 0.71 |